[4+2] cycloaddition: 6 computed examples (gas phase, electronic energies; relative to separate molecules; closed-shell steps only)

(barrier, reaction energy; kcal/mol)
- C#CC(=S)CC.PCC1C=C1 → CCC1=C=C[C@@H]2[C@@H](CP)[C@@H]2S1: 9.2 ± 0.8, -55.5 ± 0.8
- C#C/C=C/CC.C=C=C1CC1=C → C#C[C@@H]1CC2=C(C2)C(=C)[C@H]1CC: 24.8 ± 0.5, -39.9 ± 0.6
- C=C1CC1=N.CCc1ccn(Cl)n1 → CCC1=C[C@@H]2N(Cl)N1C[C@@]21CC1=N: 25.7 ± 0.9, -5.3 ± 0.9
- C#CC(F)N=C.CC#CC(O)=S → C=NC(F)C1=CC(C)=C=C(O)S1: 27.8 ± 0.9, -36.1 ± 0.8
- C#C/C(Cl)=C/C.CC1=C(C)C1=S → CC1=C(C)C12C=C=C(Cl)C(C)S2: 29.9 ± 0.8, -10.1 ± 0.8
- CSC#CBr.Cn1cnc(C#N)n1 → CSC1=C(Br)N2C(=C=N1)N=CN2C: 55.6 ± 2.2, 24.3 ± 0.9